Partners for Clc1ccc(C2C=CCC2)cc1: lowest computed barriers found (electronic energies, gas phase; relative to separate molecules; closed-shell steps only; ±0.9 kcal/mol)

barrier and reaction energy in kcal/mol
phosphaethene → CP[C@@H]1C=CC[C@H]1c1ccc(Cl)cc1   17   -30
vinyl alcohol → O=CC[C@@H]1CC[C@@H](c2ccc(Cl)cc2)C1   27   -29
hydrogen fluoride → F[C@@H]1CC[C@H](c2ccc(Cl)cc2)C1   44   -14
water → O[C@@H]1CCC[C@H]1c1ccc(Cl)cc1   61   -11